Easiest reactions found, calculated (electronic energies, gas phase; reactants and products apart; closed-shell steps only; ±0.7 kcal/mol)

reaction, barrier, reaction energy (kcal/mol)
CCC1=C(CC)C(C)N1 >> C/C=C(\CC)C(=N)CC  29.6  -16.4
CCC1=C(CC)C(C)N1 >> C.CCC1=C(CC)N=C1  92.0  47.2
NC1CC1(C#[O+])[BH-]1CCOC1=O >> N[C@H]1C[C@]12BCCOC(=O)C2=O  33.2  -10.6
NC1CC1(C#[O+])[BH-]1CCOC1=O >> NC1CC1C1=[O+][B-]12CCOC2=O  42.5  -6.7
BrC1=NOCC1.C1SC2=C1[SiH2]2 >> BrC1=N[O+]([SiH2]C2=[C-]SC2)CC1  1.1  -1.5
CC/C(S)=C/C(F)CC >> CC/C=C/C(=S)CC.F  29.1  7.7
CC/C(S)=C/C(F)CC >> CCC(=S)CC(F)CC  51.4  -2.7
CC/C(S)=C/C(F)CC >> C/C=C/C=C(\S)CC.F  59.9  9.1
CC/C(S)=C/C(F)CC >> CC.CCC(=S)/C=C/F  63.9  20.9
CC/C(S)=C/C(F)CC >> C/C=C(S)\C=C\CC.F  64.0  11.9
CC/C(S)=C/C(F)CC >> C=C.CCC(S)/C=C/F  65.5  32.7
CC/C(S)=C/C(F)CC >> CC.CCC(=S)/C=C\F  70.5  21.5
CC/C(S)=C/C(F)CC >> CCC=C=C(S)CC.F  71.8  25.9
CCCCC(C)(O)SCN >> CCCCC(C)=O.NCS  45.9  9.0
CCCCC(C)(O)SCN >> C=N.CCCCC(C)(O)S  48.5  21.1
CCCCC(C)(O)SCN >> C=C(CCCC)SCN.O  67.5  16.5
CCCCC(C)(O)SCN >> CCC/C=C(\C)SCN.O  73.3  15.1
CCCCC(C)(O)SCN >> CCCCC(C)(CN)SO  87.0  11.7
CCCCC(C)(O)SCN >> CC(=O)SCN.CCCC  87.6  0.8
CC1=C(O)N(C)SN1C >> CC1=C([O-])[NH+](C)SN1C  44.4  15.2
CC1=C(O)N(C)SN1C >> CNSN(C)C(C)=C=O  44.4  9.3
CC1=C(O)N(C)SN1C >> CC1C(=O)N(C)SN1C  51.5  -23.6
C=C(O)/N=C/C.CNC(=N)F >> CN[C@]1(F)CC(O)=N[C@H](C)N1  18.2  -37.7
C=C(O)/N=C/C.CNC(=N)F >> C=C(O)NC(C)N/C(F)=N\C  37.7  -9.1
C=C(O)/N=C/C.CNC(=N)F >> C/C(O)=N\C(C)CNC(=N)F  49.7  -30.7
C=C(O)/N=C/C.CNC(=N)F >> CNC(=N)C/C(O)=N\C(C)F  53.4  -28.1
C#C[C@H]1CCCN(CC)[C@H]1C >> C=C=CCCCN(C=C)CC  59.0  17.6
C#C[C@H]1CCCN(CC)[C@H]1C >> C#CC(C=C)CCCNCC  71.2  18.9